Isomers by computed energy, kcal/mol (electronic energies, gas phase; best shapes found; ±0.6 kcal/mol)

CCN1OCC(O)C1(C)C  0.0
CON1CCC(O)C1(C)C  1.3
CCN(OC)C(C)(C)C=O  10.8

---

CCC(=O)C(C)F  0.0
C/C=C(\O)C(C)F  9.4
CC/C(O)=C(\C)F  9.9

---

C=C(C)[SiH](C)O[SiH3]  0.0
C=C(C[SiH3])[SiH](C)O  26.5
C[Si@@]1(O)C[C@@H]1C[SiH3]  40.0
C[Si@@H]1O[C@]1(C)C[SiH3]  54.4
C[Si@@H]1O[C@@]1(C)C[SiH3]  55.1

---

C=C/C(Br)=C(\F)C(F)=S  0.0
FC(=S)C1(F)CC=C1Br  4.6
C=CC1(Br)SC(F)=C1F  13.6
C=C=C(Br)/C(F)=C(/F)S  22.9

---

C/N=C1\OCSCC(C)N1C  0.0
C=CCSCO/C(=N/C)NC  12.4
C/N=C1\OC[SH+][CH-]C(C)N1C  61.3

---

CCC(N)(Br)OC  0.0
COC(C)(N)CBr  4.6
COC(C)(Br)CN  5.6

---

C=C(F)C(=O)/C=C(/C)N  0.0
C=C(F)/C(O)=C/C(C)=N  5.4
C=C(N)[C@@H]1C(=O)[C@@]1(C)F  41.2

---

CC(=O)C/C=C\SN  0.0
C[C@@]12CC[C@@H]1NSO2  13.5
C=C/C=C(\C)OSN  17.3
CC1(OSN)C=CC1  28.7
CC1(O[SH]=N)C=CC1  57.2

---

C=N/C(C)=C/ON  0.0
CC1=NCC1ON  1.1
C=N[C@@H](C)[C@H]1NO1  1.4

---

C=C1COC(O)(C#N)C1  0.0
N#CC1C/C(=C\O)CO1  4.8
C=C(CO)CC(=O)C#N  5.7
N#CC1C=C(CO)CO1  8.0
CC1(CC(=O)C#N)CO1  14.5
C=C(CO)CN=C=C=O  52.9